Computed barriers for different R in [R]c1ccccn1 with methoxide (hydrogen transfer between molecules) (electronic energies, gas phase; relative to the pair in contact; products in contact; lowest routes found; machine-learned potential, ±0.8 kcal/mol)

R = ethyl: CCc1ccccn1.C[O-] → CCC1=CC=C=C[N-]1.CO

| R | barrier (kcal/mol) | reaction energy (kcal/mol) |
|---|---|---|
| allyl | 10.9 | +10.4 |
| ethyl | 9.1 | +8.8 |
| trifluoromethyl | 4.1 | +3.0 |
| fluoro | 6.2 | +5.6 |
| isopropyl | 11.1 | +10.8 |
| methylthio | 6.0 | +5.4 |
| chloromethyl | 8.5 | +7.8 |
| propynyl | 5.4 | +4.9 |